Calculated relative energies of isomers, eV (gas phase, electronic energies; best shapes found; machine-learned potential, ±0.03 eV)

| isomer | energy |
|---|---|
| C=C[C@@H](Br)[C@@H](N)C#CC | 0.00 |
| CC#C[C@@H]1N[C@H](C)[C@H]1Br | 0.21 |
| CC1=[C-]C2C(Br)C(C)[NH+]12 | 2.46 |

| isomer | energy |
|---|---|
| CN[C@@H]1PC[C@@H](CO)[C@H]1Br | 0.00 |
| CN[C@@H]1OC[C@H](CP)[C@H]1Br | 0.32 |
| CN[C@@H]1OC[C@@H](CP)[C@H]1Br | 0.35 |
| CN/C=C(\Br)C(CO)CP | 0.69 |

| isomer | energy |
|---|---|
| C[SiH2]/C(=N\Br)SF | 0.00 |
| C[SiH2]/C(=N\F)SBr | 0.31 |
| C[SiH2]C(=S)N(F)Br | 1.55 |

| isomer | energy |
|---|---|
| COB(CCN)SC | 0.00 |
| COB(CN)CSC | 0.83 |
| C[NH2+]C[B-]1(OC)CS1 | 1.31 |
| CSC[BH-]1C[NH2+]CO1 | 2.02 |

| isomer | energy |
|---|---|
| C=CCC(C)(C=C)C(=O)C=C | 0.00 |
| C=CC(C)(C#CC)CCC=O | 0.54 |
| C=C=C1OCCCC1(C)C=C | 0.57 |
| C=C=C(O)C(C)(C=C)CC=C | 1.05 |
| C/C1=C\CCC#COCCC1 | 1.08 |

| isomer | energy |
|---|---|
| C=CCC1C[S+]1[B-](F)(F)F | 0.00 |
| C=CCC(F)CSB(F)F | 0.63 |
| C=CCC(CF)SB(F)F | 0.72 |

| isomer | energy |
|---|---|
| S[C@H]1CCN=C[C@@H]1Br | 0.00 |
| Br[C@@H]1[C@@H]2CCN[C@H]1S2 | 0.21 |
| S=CNCC/C=C\Br | 0.32 |
| S=CCCN/C=C\Br | 0.99 |

| isomer | energy |
|---|---|
| CCC/C(F)=N\O | 0.00 |
| CCCC(=O)NF | 0.24 |
| CCC/C(O)=N\F | 0.24 |

| isomer | energy |
|---|---|
| CCC12CC=CC1=NCO2 | 0.00 |
| C=NC1=CC=CC1(O)CC | 0.58 |
| CCC12CC=C[C-]1[NH+]=CO2 | 1.61 |
| CCC12CC=C=C1NCO2 | 2.37 |

| isomer | energy |
|---|---|
| NC1=CNCCBC1=O | 0.00 |
| N=C1CNCCBC1=O | 0.39 |
| C=C(N)C1=[O+][BH-]1CC=N | 0.67 |
| NC12CN1CCBC2=O | 0.81 |